Calculated reactions (gas phase, no zero-point energy; relative to separate molecules; closed-shell steps only; from a machine-learned potential)

**C/N=C(\Cl)OC.C=C=CC(C)F**
→ C=N[C@](Cl)(OC)/C(C)=C/[C@H](C)F: barrier 36.9 ± 0.8 kcal/mol
→ C=N[C@](Cl)(C/C=C\[C@@H](C)F)OC: barrier 37.6 ± 0.9 kcal/mol
→ C#C[C@H]([C@@H](C)F)[C@](Cl)(NC)OC: barrier 42.0 ± 0.8 kcal/mol
→ CN[C@](Cl)(CC#C[C@H](C)F)OC: barrier 43.0 ± 0.8 kcal/mol
→ CO[C@H](Cl)N(C)CC#C[C@H](C)F: barrier 51.2 ± 0.8 kcal/mol
→ C=C(OC)[C@H](/C(Cl)=N/C)[C@@H](C)F: barrier 62.9 ± 0.9 kcal/mol
→ C=C(C)[C@H]([C@H](C)F)N(C)C(=O)Cl: barrier 74.6 ± 0.9 kcal/mol

**NC1=C2OC(CC1=O)C2=O**
→ N=C1C(=O)CC2OC1=C2O: barrier 27.1 ± 0.7 kcal/mol
→ [NH2+]=C1C(=O)CC=C([O-])C1=O: barrier 32.1 ± 2.1 kcal/mol
→ N=C1C(=O)C[C@H]2O[C@@H]1C2=O: barrier 42.7 ± 0.7 kcal/mol

**C[C@H]([SiH3])[C@@](C)(C=O)ON**
→ C[C@@H]1[SiH2]OC[C@@]1(C)ON: barrier 45.7 ± 0.6 kcal/mol
→ C[C@H]([SiH3])[C@]1(C)ON[C@@H]1O: barrier 46.5 ± 0.6 kcal/mol
→ CC(=O)C(C)[SiH3].NC=O: barrier 52.2 ± 0.8 kcal/mol
→ C=C(C=O)C(C)[SiH3].NO: barrier 57.9 ± 0.7 kcal/mol

**CCC1([SiH2]C)CC2=C1CCC2**
→ C=C1CCC/C1=C(\CC)[SiH2]C: barrier 27.8 ± 0.8 kcal/mol
→ C=C1CCC/C1=C(/CC)[SiH2]C: barrier 37.0 ± 0.8 kcal/mol
→ C=C.C[SiH2]C1=C2CCCC2C1: barrier 58.5 ± 0.8 kcal/mol
→ CCC1=C[C@H]2CCC[C@@]12[SiH2]C: barrier 74.4 ± 0.8 kcal/mol
→ CC.C[SiH2]C1=CC2=C1CCC2: barrier 89.5 ± 0.8 kcal/mol

**C[C@H]1CCC[C@@H]2S[C@@]12N**
→ C[C@H]1CCC[C@H]([S-])C1=[NH2+]: barrier 6.4 ± 0.7 kcal/mol

**CC#CCN=N**
→ C=C=CC.N#N: barrier 9.7 ± 0.4 kcal/mol
→ CC#CC.N#N: barrier 41.0 ± 2.0 kcal/mol

**NCSC1=CC=NC1Cl**
→ NCSC1(Cl)C=CN=C1: barrier 29.2 ± 0.6 kcal/mol
→ NCSC1C=CN=C1Cl: barrier 33.3 ± 0.7 kcal/mol
→ C=N.S=C1CC=NC1Cl: barrier 38.3 ± 0.7 kcal/mol
→ NCSc1cc[nH]c1Cl: barrier 40.7 ± 0.7 kcal/mol

**O=C(Br)C1CNCO1**
→ Br.O=C=C1CNCO1: barrier 48.3 ± 0.6 kcal/mol
→ C=NCO/C=C(\O)Br: barrier 52.2 ± 0.6 kcal/mol
→ C=NCC(O)C(=O)Br: barrier 52.4 ± 0.6 kcal/mol
→ BrC1=COCNCO1: barrier 59.4 ± 0.6 kcal/mol
→ O=CNC/C=C(\O)Br: barrier 63.7 ± 0.6 kcal/mol
→ [O-]/C(Br)=C1/C[NH2+]CO1: barrier 70.4 ± 0.6 kcal/mol
→ C=COCNC(=O)Br: barrier 76.8 ± 0.7 kcal/mol
→ O/C(Br)=C1\CNCO1: barrier 79.8 ± 0.6 kcal/mol

**C=C=C1[C@H](C)[C@@H](Cl)[C@H]1C=C**
→ C[C@H]1C#CCC/C=C/[C@@H]1Cl: barrier 29.8 ± 0.7 kcal/mol
→ C=C1C[C@H]2[C@@H]3[C@H](Cl)[C@@H](C)[C@@]132: barrier 47.8 ± 0.7 kcal/mol
→ C=C[C@@H](Cl)[C@H](C#CC)C=C: barrier 49.1 ± 0.7 kcal/mol
→ C=C=C[C@H](Cl)[C@@H](C)C#CC: barrier 60.0 ± 0.7 kcal/mol

**C=C1CC(C=O)=NC1C**
→ C=C1C/C(=C\[O-])[NH+]=C1C: barrier 60.6 ± 0.6 kcal/mol
→ C=C1C/C(=C\O)N=C1C: barrier 86.2 ± 0.6 kcal/mol
→ CC1=C(C)N=C(C=O)C1: barrier 102.5 ± 2.1 kcal/mol

**C/C(=C/O)C(=O)C1=CC1C**
→ C/C(C=O)=C(/O)C1=CC1C: barrier 3.7 ± 0.4 kcal/mol

**C/N=C1/OC1Cl.C=CC1CC1=O**
→ C=N[C@]1([C@H](C)[C@H]2CC2=O)O[C@H]1Cl: barrier 31.2 ± 0.8 kcal/mol
→ C=N[C@]1([C@@H](C)[C@H]2CC2=O)O[C@H]1Cl: barrier 40.5 ± 0.8 kcal/mol